Addition, calculated barrier and reaction energy (electronic energies, gas phase; relative to separate molecules; closed-shell steps only)

(barrier, reaction energy; kJ/mol)
CC(=O)O.O=CC(F)(F)F → CC(=O)OC(O)C(F)(F)F: 20 ± 3, -70 ± 3
CC(=O)NC=O.O=CO → CC(=O)/N=C/OC(O)O: 93 ± 3, 53 ± 3
BC.Brc1ccco1 → CB[C@H]1C=C[C@H](Br)O1: 105 ± 2, -91 ± 2
O=Cc1ccco1.S → OC(S)c1ccco1: 137 ± 2, -33 ± 2
C1=CCC=C1.O=CC(F)F → O=C(C(F)F)C1C=CCC1: 138 ± 3, -111 ± 3
CS.NC=O → CSC(N)O: 139 ± 1, 4 ± 1
CC(=O)O.c1coc(-c2ccco2)c1 → CC(=O)OC1C=C(c2ccco2)OC1: 159 ± 2, 4 ± 2
P.c1coc(-c2cccs2)c1 → PC1(c2cccs2)C=CCO1: 169 ± 3, 3 ± 3
C1=CCC=C1.NC=O → NC(=O)C1C=CCC1: 169 ± 2, -101 ± 2
CS(=O)(=O)c1ccco1.P → CS(=O)(=O)C1(P)C=CCO1: 185 ± 3, -37 ± 3
BO.c1coc(C2CC2)c1 → BO[C@H]1C=C[C@H](C2CC2)O1: 229 ± 3, 8 ± 3
C=C(S)C#CCl.C[C@]1(N)N[C@@H]1F → C[C@@](S)(C#CCl)[C@]1(F)N[C@]1(C)N: 234 ± 9, -101 ± 4
NC=O.Oc1ccccc1 → NC(=O)C1(O)C=CCC=C1: 247 ± 3, 27 ± 3
FC(F)(F)Oc1ccco1.O=CO → OC(O)c1ccoc1OC(F)(F)F: 312 ± 4, -3 ± 4
CN(C)C.CN(C)C=O → CN(C)CC(O)N(C)C: 314 ± 3, 4 ± 3